[1,4] hydrogen shift, calculated (gas phase, electronic energies; closed-shell steps only)

(barrier; kcal/mol)
CC1=C(N=N)C(=O)C1C>>C=C1C([NH+]=N)=C([O-])C1C  56.2 ± 0.7
NSCC(=O)C#CSO>>NSCC(=O)C=C=S=O  58.6 ± 0.6
CN/C(=C(/C)N)N(C)N>>CN/C(C(C)N)=[N+](\C)[NH-]  39.1 ± 0.7
N=C1CC=CSC1=O>>N=c1ccc[s+][c-]1O  78.0 ± 0.6
CCC#COCC>>C/C=[O+]\[C-]=C\CC  66.1 ± 0.3
C[SiH2]N1C=C(N)BC1>>C/[SiH]=[N+]1/C=C(N)[BH2-]C1  50.6 ± 0.6